[1,3] hydrogen shift: 6 computed examples (electronic energies, gas phase; closed-shell steps only; from a machine-learned potential, ±3 kJ/mol)

reaction energy, barrier in kJ/mol
C=C1NCNOC1(C)F | CC1=NCNOC1(C)F | -33 | 265
C=C=NC(C)/C(N)=C/[SiH3] | C=C/N=C(C)/C(N)=C/[SiH3] | -47 | 309
CO/C(=C/NN)CN | COC(/C=N/N)CN | -38 | 257
NC1=CCC=NC1=C=O | N=C1CCC=NC1=C=O | -10 | 267
NCC(=O)C[SiH2]N | NC/C(O)=C/[SiH2]N | +29 | 258
CS/C=C(/S)O/C(C#N)=C/O | CSCC(=S)O/C(C#N)=C/O | -41 | 208